Isomers by computed energy, kJ/mol (electronic energies, gas phase; best shapes found; machine-learned potential)

| isomer | energy |
|---|---|
| CC1(C)C(O)=CCN1Cl | 0 |
| CC1(C)C(O)=CN1CCl | 17 ± 3 |
| CC(C)N(Cl)CC=C=O | 51 ± 3 |
| C=CC1(O)N(Cl)C1(C)C | 93 ± 3 |

---

| isomer | energy |
|---|---|
| CC(=O)C(C)(O)CS | 0 |
| C[C@]1(O)CS[C@]1(C)O | 35 ± 2 |
| C=C(O)C(C)(O)CS | 52 ± 2 |

---

| isomer | energy |
|---|---|
| C/C=C(/C)C=C=O | 0 |
| C/C=C\C(C)=C=O | 17 ± 1 |
| C=C1C(O)=CC1C | 71 ± 1 |
| C[C@H]1[C@H]2C(=O)[C@@]12C | 95 ± 1 |
| C[C@H]1C2=C(O)[C@]21C | 246 ± 2 |

---

| isomer | energy |
|---|---|
| C=C1C=C(OC)CCC1(C)Br | 0 |
| CC1=C[C@]2(CC[C@]1(C)Br)CO2 | 24 ± 3 |
| C=C1[C-]=C([OH+]C)CCC1(C)Br | 352 ± 3 |